Partners for CC[SiH2]Cl: lowest calculated barriers found (gas phase, no zero-point energy; reactants and products apart; ±0.5 kcal/mol)

barrier and reaction energy in kcal/mol
hydroxyborane → CC[SiH2][OH+][BH2-]Cl   18   0
vinyl alcohol → C=CO[SiH2]CC.Cl   24   +3
hydrogen bromide → CC[SiH2]Br.Cl   36   0
furan → CC[Si@@H](Cl)[C@@H]1C=CCO1   36   -9
N,N-dimethylvinylamine → CC[SiH](Cl)CCN(C)C   37   -29
hydrogen cyanide → CC[SiH2]/N=C\Cl   40   +8